Ring opening, calculated (electronic energies, gas phase; from a machine-learned potential)

(reaction energy; kcal/mol)
OC(Cl)C=C=NC1=CNC1>>C=C(C=N)N=C=CC(O)Cl  -25.7 ± 0.7
C=C(C)C12CC=C1CC2>>C=CC1=C(C(=C)C)CC1  -37.5 ± 0.4
C1=NOO1>>O=CN=O  -47.1 ± 2.0
C[C@@H](O)[C@]1(C=O)ONS1>>CC(O)/C(C=O)=[S+]/N[O-]  9.5 ± 0.6
C#CC1SC=C1C>>C#C/C=C(\C)C=S  -9.9 ± 0.5
C#C[C@@H]1S[C@H]1O>>C#C[CH-]/[S+]=C\O  29.1 ± 0.4
N=NC1=C(F)C(=S)O1>>N=[N+]=C=C(F)C([O-])=S  17.4 ± 2.1
COCC1CC=CN=N1>>C=C/C=N\N=C\COC  8.1 ± 0.6
CN1C(=C=O)C1N>>CN(C#C[O-])C=[NH2+]  -12.2 ± 0.5
C=CC1(/C=N/N)CN1>>C=C[C-](/C=N/N)[NH+]=C  6.3 ± 0.6